Isomers by computed energy, kJ/mol (electronic energies, gas phase; best shapes found)

isomer,energy
N[C@H]1C=C[C@@H](F)C1,0
CC(F)/C=C\C=N,43 ± 2
F[C@H]1C[C@H]2N[C@H]2C1,47 ± 2
N[C@@]12C[C@H](F)[C@@H]1C2,111 ± 2
N[C@@H]1C[C@@H]2[C@H](F)[C@@H]21,124 ± 2

isomer,energy
C=CC(Cl)=C(C)C,0
C=C=CC(C)(C)Cl,53 ± 2
C#CC(C)(C)CCl,66 ± 2
C=C1[C@H](C)[C@@]1(C)Cl,89 ± 2
C=C1C(Cl)C1(C)C,90 ± 2

isomer,energy
CC[C@]1(C)CC(=O)[C@@H](N=O)O1,0
CCC(C)(C=C=O)O/C=N/O,15 ± 3
CC[C@]1(C)C=C(O)[C@@H](N=O)O1,35 ± 3
CC[C@@]1(C)O[C@H]2C(=O)[C@@H]1N2O,74 ± 3
C/C=C(C)/C=C(/O)C(O)N=O,74 ± 3
C=C(/C=C(/O)C(O)N=O)CC,79 ± 3
CC[C@]1(C)C=C([O-])[C@@H]([NH+]=O)O1,146 ± 9

isomer,energy
NB1CCOC(O)C1,0
O/C=C\NBCCO,132 ± 2
O=COCC[BH-]1C[NH2+]1,153 ± 2
OC1OCC[BH-]2[NH2+]C21,177 ± 2
O=CC1[NH2+][BH-]1CCO,184 ± 2

isomer,energy
OCC1CCC(=S)N1,0
C=C(N)CCC(=O)S,39 ± 2
C=C(N)CCC(O)=S,51 ± 2
NC1CCC(=S)OC1,56 ± 2
S[C@]12CC[C@H](CO1)N2,65 ± 2
NC1CC=C(S)OC1,85 ± 2
COC(=S)CCC=N,91 ± 2
CCC(=S)OCC=N,102 ± 2
NC(C=O)CCC=S,108 ± 2

isomer,energy
COC(=S)N[C@@H](C)[C@H](C)Cl,0
COC(=S)[C@@](C)(N)[C@H](C)Cl,46 ± 3
COC(=N)[C@](C)(S)[C@H](C)Cl,60 ± 3
C=C([C@H](C)Cl)[C@](N)(S)OC,118 ± 3
CO[C@]1(S)N[C@@]1(C)[C@H](C)Cl,148 ± 3